Calculated start, saddle point and product (gas phase, electronic energies; ±2 kJ/mol)

N#CCC(O)(Br)CN → Br.N#C/C=C(/O)CN (loss of hydrogen bromide)

15
reactant, positions in Å
N -2.514 -1.725 -0.616
C -1.453 -1.410 -0.950
C -0.108 -1.001 -1.352
C 0.552 -0.030 -0.356
O 0.887 1.112 -1.025
Br 2.236 -0.929 0.321
C -0.259 0.304 0.892
N 0.419 1.395 1.578
H 0.493 -1.893 -1.494
H -0.172 -0.481 -2.307
H 1.022 1.777 -0.325
H -0.416 -0.595 1.488
H -1.231 0.665 0.554
H -0.214 1.889 2.187
H 1.185 1.044 2.137

15
transition state, 110 kJ/mol above the reactant
N -2.324 -2.209 -0.728
C -1.367 -1.627 -1.016
C -0.175 -0.880 -1.344
C 0.010 0.327 -0.610
O 0.765 1.246 -1.049
Br 2.183 -1.540 0.618
C -0.435 0.486 0.816
N 0.499 1.436 1.398
H 0.774 -1.389 -0.732
H 0.081 -0.840 -2.396
H 0.937 1.800 -0.207
H -0.443 -0.496 1.287
H -1.451 0.886 0.807
H 0.082 2.003 2.120
H 1.293 0.921 1.772

15
product, 36 kJ/mol relative to the reactant
N -2.124 -2.413 -0.617
C -1.391 -1.614 -1.030
C -0.482 -0.637 -1.516
C -0.075 0.368 -0.715
O 0.762 1.302 -1.160
Br 2.393 -1.734 0.894
C -0.516 0.545 0.721
N 0.466 1.382 1.404
H 1.484 -1.594 -0.191
H -0.157 -0.691 -2.544
H 0.992 1.823 -0.362
H -0.675 -0.430 1.181
H -1.475 1.063 0.715
H 0.038 1.937 2.127
H 1.189 0.814 1.827

Bond lengths, start to saddle to product (Å; atoms in order): C3–H9 1.09, 1.24, 2.56; C4–Br6 2.03, 3.12, 3.62; Br6–H9 2.69, 1.96, 1.42